Calculated reactions, lowest barriers found (gas phase, electronic energies; products apart; closed-shell steps only)

C=C[C@H](CF)C[C@H](C=C)C(=C)C
1. C=C(C)C1CCCC=C(CF)C1; Ea = 204 ± 4 kJ/mol   ΔE -86 ± 4 kJ/mol
2. C=C[C@H](CF)C[C@@H]1CCCC1=C; Ea = 297 ± 9 kJ/mol   ΔE -60 ± 4 kJ/mol

---

C=NCC/C(N)=C\C
1. C=NCC(C)C(=C)N; Ea = 106 ± 2 kJ/mol   ΔE -7 ± 2 kJ/mol
2. C/C=C1\CCNCN1; Ea = 222 ± 2 kJ/mol   ΔE -46 ± 2 kJ/mol
3. C=NCCC(=N)CC; Ea = 278 ± 2 kJ/mol   ΔE -17 ± 2 kJ/mol

---

C/N=C1\CN1C(C)(O)S
1. CC(=O)S.CNC1=NC1; Ea = 84 ± 3 kJ/mol   ΔE +6 ± 3 kJ/mol
2. C/N=C1\CN1.CC(O)=S; Ea = 140 ± 3 kJ/mol   ΔE +38 ± 3 kJ/mol
3. C/N=C1\CN1C(C)=S.O; Ea = 149 ± 3 kJ/mol   ΔE +37 ± 3 kJ/mol
4. C/N=C1\CN1C(C)=O.S; Ea = 149 ± 3 kJ/mol   ΔE +22 ± 3 kJ/mol
5. C/N=C1\CN1.CC(=O)S; Ea = 203 ± 3 kJ/mol   ΔE +30 ± 3 kJ/mol

---

N#Cc1ccc(CCC(O)Br)cc1
1. Br.N#Cc1ccc(C/C=C\O)cc1; Ea = 186 ± 4 kJ/mol   ΔE +90 ± 4 kJ/mol

---

CC(S)C(=O)C#CP
1. C[C@H]1S[C@]1(O)C#CP; Ea = 149 ± 2 kJ/mol   ΔE +38 ± 2 kJ/mol
2. CC(S)C(O)=C=C=P; Ea = 195 ± 3 kJ/mol   ΔE +37 ± 2 kJ/mol
3. C=CS.O=C=C=CP; Ea = 248 ± 2 kJ/mol   ΔE +142 ± 2 kJ/mol
4. CC1SC(P)=CC1=O; Ea = 256 ± 2 kJ/mol   ΔE -159 ± 2 kJ/mol
5. CC1S/C(=C/P)C1=O; Ea = 261 ± 2 kJ/mol   ΔE -82 ± 2 kJ/mol

---

CO/C=C/C(C)S
1. C=C/C=C/OC.S; Ea = 252 ± 9 kJ/mol   ΔE +77 ± 2 kJ/mol
2. COC[C@H]1S[C@@H]1C; Ea = 257 ± 2 kJ/mol   ΔE -4 ± 2 kJ/mol

---

CS(=O)(=O)C(Br)CCc1ccc(F)cc1
1. C=S(=O)(O)C(Br)CCc1ccc(F)cc1; Ea = 276 ± 4 kJ/mol   ΔE +194 ± 4 kJ/mol

---

N#CC1CN1CO
1. N=C=CC/N=C/O; Ea = 210 ± 2 kJ/mol   ΔE -3 ± 2 kJ/mol
2. C=O.N#CC1CN1; Ea = 211 ± 2 kJ/mol   ΔE +79 ± 2 kJ/mol
3. N=C=CC/N=C\O; Ea = 212 ± 2 kJ/mol   ΔE +7 ± 2 kJ/mol
4. N=C1OCN2CC12; Ea = 256 ± 2 kJ/mol   ΔE -24 ± 2 kJ/mol
5. N=C=C1CN1CO; Ea = 453 ± 2 kJ/mol   ΔE +161 ± 2 kJ/mol